Calculated reactions, lowest barriers found (gas phase, no zero-point energy; products apart; closed-shell steps only; from a machine-learned potential)

reaction, barrier, reaction energy (kJ/mol)
N#Cc1ccc(NC(=O)N[N+](=O)[O-])cc1 >> N#Cc1ccc(NC(=O)/N=[N+](\[O-])O)cc1  147 ± 4  25 ± 4
N#Cc1ccc(NC(=O)N[N+](=O)[O-])cc1 >> N#Cc1ccc(NC(=N)O[N+](=O)[O-])cc1  188 ± 4  117 ± 4
CCNC(=O)NBr >> CCN/C(O)=N\Br  168 ± 2  33 ± 2
CCNC(=O)NBr >> CC[NH2+]/C([O-])=N/Br  186 ± 2  100 ± 2
CCNC(=O)NBr >> CCN=C=O.NBr  210 ± 2  86 ± 2
CCNC(=O)NBr >> CC/N=C(/O)NBr  215 ± 2  80 ± 2
CCNC(=O)NBr >> CCOC(=N)NBr  330 ± 2  81 ± 2
NNC(=O)NCCl >> C=NC(=O)NN.Cl  147 ± 2  88 ± 2
NNC(=O)NCCl >> NN/C(O)=N\CCl  191 ± 2  64 ± 2
NNC(=O)NCCl >> N[NH2+]/C([O-])=N/CCl  205 ± 2  126 ± 2
NNC(=O)NCCl >> N/N=C(/O)NCCl  211 ± 2  51 ± 2
NNC(=O)NCCl >> N/N=C(\[O-])[NH2+]CCl  227 ± 2  146 ± 2
NNC(=O)NCCl >> N=C(NN)OCCl  343 ± 2  95 ± 2
C#CNC(=O)NO >> C#C/N=C(\[O-])[NH2+]O  180 ± 2  71 ± 2
C#CNC(=O)NO >> C#CN/C(O)=N\O  187 ± 2  27 ± 2
C#CNC(=O)NO >> C=C=[NH+]/C([O-])=N/O  202 ± 2  99 ± 2
C#CNC(=O)NO >> C#CN.O=C=NO  215 ± 2  123 ± 2
C#CNC(=O)NO >> C=C=NC(=O)NO  302 ± 2  -49 ± 2
NC(=O)NCl >> N/C(O)=N\Cl  171 ± 2  26 ± 1
NC(=O)NCl >> [NH3+]/C([O-])=N/Cl  195 ± 2  115 ± 2
NC(=O)NCl >> N=C=O.NCl  216 ± 1  79 ± 1
NC(=O)NCl >> N=C(O)NCl  218 ± 1  76 ± 1
CC(C)(C)NC(=O)Nc1ccco1 >> CC(C)(C)N/C(O)=N\c1ccco1  175 ± 4  52 ± 4
CC(C)(C)NC(=O)Nc1ccco1 >> CC(C)(C)NC(=O)/N=C1/CC=CO1  329 ± 4  39 ± 4
CC(=O)NC(=O)NCCO >> CC(=O)/N=C(/O)NCCO  177 ± 3  64 ± 3
CC(=O)NC(=O)NCCO >> C/C([O-])=N/C(=O)[NH2+]CCO  233 ± 3  109 ± 3
CC(=O)NC(=O)NCCO >> CC(=O)N/C(O)=N\CCO  253 ± 3  97 ± 3
CC(=O)NC(=O)NCCO >> CC(N)=O.O=C=NCCO  272 ± 3  99 ± 3
CC(=O)NC(=O)NCCO >> CC(N)=O.O=C1NCCO1  311 ± 3  38 ± 3
CC(=O)NC(=O)NCCO >> C=C(O)NC(=O)NCCO  324 ± 3  93 ± 3
CC(=O)NC(=O)NCCO >> C=CO.CC(=O)NC(=N)O  327 ± 3  135 ± 3
CC(=O)NC(=O)NCCO >> C.O=C=NC(=O)NCCO  381 ± 3  78 ± 3
CC(=O)NC(=O)NCCO >> C.N=C=O.O=C=NCCO  398 ± 3  155 ± 3
CCNC(=O)NC(=O)O >> CCN/C(O)=N\C(=O)O  176 ± 3  57 ± 3
CCNC(=O)NC(=O)O >> CCN=C=O.N=C(O)O  177 ± 3  176 ± 3
CCNC(=O)NC(=O)O >> CC[NH2+]C(=O)/N=C(\[O-])O  237 ± 3  117 ± 3
CCNC(=O)NC(=O)O >> CC/N=C(/O)NC(=O)O  241 ± 3  98 ± 3
CCNC(=O)NC(=O)O >> CCNC(=O)N=C=O.O  265 ± 3  112 ± 3
CCNC(=O)NC(=O)O >> CCN=C=O.NC(=O)O  267 ± 3  98 ± 3
Nc1ccc(NC(=O)NCCl)cc1 >> C=NC(=O)Nc1ccc(N)cc1.Cl  141 ± 4  82 ± 4
Nc1ccc(NC(=O)NCCl)cc1 >> Nc1ccc([NH2+]/C([O-])=N/CCl)cc1  208 ± 4  133 ± 4
CC(C)(C)NC(=O)NN >> CC(C)(C)[NH2+]/C([O-])=N/N  198 ± 3  118 ± 3
CC(C)(C)NC(=O)NN >> CC(C)(C)/N=C(\[O-])[NH2+]N  199 ± 3  127 ± 3
CC(C)(C)NC(=O)NN >> CC(C)(C)/N=C(/O)NN  204 ± 3  86 ± 3
CC(C)(C)NC(=O)NN >> CC(C)(C)NC1(O)NN1  284 ± 3  161 ± 3
CC(C)(C)NC(=O)NN >> CC(C)(C)[NH2+]C1([O-])NN1  307 ± 3  239 ± 3
CONC(=O)NC1CO1 >> CONC(=O)/N=C/CO  169 ± 3  -52 ± 3
CONC(=O)NC1CO1 >> CO[NH2+]/C([O-])=N/C1CO1  199 ± 3  122 ± 3
CONC(=O)NC1CO1 >> CO/N=C(\[O-])[NH2+]C1CO1  201 ± 3  123 ± 3
CONC(=O)NC1CO1 >> CON/C(O)=N\C1CO1  203 ± 3  64 ± 3
CONC(=O)NC1CO1 >> CONC(=O)NCC=O  204 ± 3  -90 ± 3
COC(=O)NC(N)=O >> COC(=N)O.N=C=O  173 ± 2  168 ± 2
COC(=O)NC(N)=O >> COC(=O)/N=C(\N)O  180 ± 2  57 ± 2
COC(=O)NC(N)=O >> CO/C(O)=N\C(N)=O  231 ± 2  108 ± 2
COC(=O)NC(N)=O >> COC(=O)NC(=N)O  240 ± 2  71 ± 2
COC(=O)NC(N)=O >> COC(=O)N=C=O.N  244 ± 2  131 ± 2
COC(=O)NC(N)=O >> CO.NC(=O)N=C=O  257 ± 2  132 ± 2
COC(=O)NC(N)=O >> COC(N)=O.N=C=O  264 ± 2  93 ± 2